Computed reactions, easiest found (electronic energies, gas phase; reactants and products apart; closed-shell steps only)

C/N=C1\CS1.OC(O)C1NN1

| product | barrier (eV) | reaction energy (eV) |
|---|---|---|
| C/N=C(/S)CN1NC1C(O)O | 1.56 ± 0.03 | -1.18 ± 0.03 |
| CN[C@@]1(O[C@@H](O)C2NN2)CS1 | 1.63 ± 0.03 | -0.87 ± 0.03 |

O=NOC/C=C/Cc1ccccc1

| product | barrier (eV) | reaction energy (eV) |
|---|---|---|
| N=O.O=C/C=C/Cc1ccccc1 | 1.73 ± 0.04 | +0.36 ± 0.10 |

CN/N=C\C#N

| product | barrier (eV) | reaction energy (eV) |
|---|---|---|
| C/N=N/C=C=N | 2.03 ± 0.02 | +1.11 ± 0.02 |
| CN=C=CN=N | 3.53 ± 0.02 | +1.26 ± 0.02 |
| CNN[C]C#N | 3.56 ± 0.02 | +1.57 ± 0.02 |

C[C@@H]1[C@@H](S)[C@@H]2BN12

| product | barrier (eV) | reaction energy (eV) |
|---|---|---|
| BN1C=C(S)C1C | 1.42 ± 0.02 | -1.24 ± 0.02 |
| B=N[C@@H]1[C@H](C)[C@H]1S | 1.42 ± 0.02 | -1.37 ± 0.02 |

C=C1CN(C(C)N)CC1=O

| product | barrier (eV) | reaction energy (eV) |
|---|---|---|
| C=C1CNCC1=O.CC=N | 2.50 ± 0.03 | +0.81 ± 0.03 |
| C=C1CNCC1=O.C=CN | 3.10 ± 0.03 | +0.94 ± 0.03 |
| C=C1C=[N+]([C@@H](C)N)C[C@@H]1[O-] | 3.11 ± 0.03 | +2.03 ± 0.03 |
| C=C1CN(C(C)N)C=C1O | 3.38 ± 0.03 | +0.35 ± 0.03 |
| CC1=C([O-])C=[N+](C(C)N)C1 | 3.49 ± 0.03 | +0.68 ± 0.03 |
| C.C=C1CN(C=N)CC1=O | 3.82 ± 0.09 | +0.32 ± 0.03 |

C=C1N/C1=C/C.CC(=O)CN1NS1

| product | barrier (eV) | reaction energy (eV) |
|---|---|---|
| C=C1N=C1[C@@H](C)[C@](C)(O)CN1NS1 | 0.83 ± 0.04 | -0.79 ± 0.04 |

N=C1O[C@@H](O)[C@@H]1F

| product | barrier (eV) | reaction energy (eV) |
|---|---|---|
| N=C(O)C(F)C=O | 1.84 ± 0.02 | -0.55 ± 0.02 |
| N=C=O.O/C=C/F | 2.02 ± 0.02 | +0.04 ± 0.02 |
| N#CC(F)C(O)O | 2.86 ± 0.02 | -0.53 ± 0.02 |

C/C=C/[C@@H](OC)[C@@H](C)P

| product | barrier (eV) | reaction energy (eV) |
|---|---|---|
| C=O.CC/C=C/C(C)P | 2.08 ± 0.03 | +0.48 ± 0.03 |
| CO[C@@H]1C[C@H](C)P[C@@H]1C | 3.49 ± 0.03 | -0.86 ± 0.03 |

C=C1CC(C)=C1CCF

| product | barrier (eV) | reaction energy (eV) |
|---|---|---|
| C=C=C(CCF)C(=C)C | 1.86 ± 0.03 | +0.28 ± 0.03 |
| C=C1C[C@@H](C)[C@@]12C[C@H]2F | 3.50 ± 0.09 | +0.53 ± 0.03 |
| CC1=CC(C)=C1CCF | 3.77 ± 0.03 | +1.43 ± 0.03 |
| C#CC/C(C)=C/CCF | 3.99 ± 0.09 | +0.51 ± 0.03 |

C/C=C/COOC

| product | barrier (eV) | reaction energy (eV) |
|---|---|---|
| C/C=C/C=O.CO | 1.77 ± 0.09 | -2.31 ± 0.01 |
| C/C=C/COCO | 3.00 ± 0.02 | -2.64 ± 0.01 |

CSC/C=C\CN=[N+]=[N-]

| product | barrier (eV) | reaction energy (eV) |
|---|---|---|
| C=CC(CSC)N=[N+]=[N-] | 1.20 ± 0.03 | -0.05 ± 0.03 |

CCC(C=S)C=S

| product | barrier (eV) | reaction energy (eV) |
|---|---|---|
| CCC1=CSC1S | 1.82 ± 0.02 | -0.11 ± 0.02 |
| C=C.S=C/C=C\S | 1.89 ± 0.02 | +0.83 ± 0.02 |
| C=C.S=C/C=C/S | 1.92 ± 0.02 | +0.84 ± 0.02 |
| CC[C@H]1[C@H]2S[C@@H]1S2 | 1.96 ± 0.09 | +1.20 ± 0.02 |
| CCC1=CSSC1 | 2.00 ± 0.09 | -0.95 ± 0.02 |
| CC[C@@H]1S[C@H]1C=S | 2.29 ± 0.09 | -0.34 ± 0.02 |